Calculated reactions, lowest barriers found (electronic energies, gas phase; products apart; closed-shell steps only)

reaction, barrier, reaction energy (kcal/mol)
CC(C)C1=CC(N)=C=C1 -> CC(C)C1=CC(=N)C=C1 | 19 ± 2 | -59 ± 2
CC(C)C1=CC(N)=C=C1 -> CC(C)C1=C=CC(N)=C1 | 57 ± 2 | 0 ± 2
CC(C)C1=CC(N)=C=C1 -> CC(C)=C1C=CC(N)=C1 | 68 ± 2 | -64 ± 2
CCC(=O)C(C)ONC -> CC[C@@]1(O)[C@@H](C)ON1C | 46 ± 1 | 9 ± 1
CCC(=O)C(C)ONC -> CCC(=O)C(C)=O.CN | 58 ± 1 | -27 ± 1
CCC(=O)C(C)ONC -> C=N.CCC(=O)C(C)O | 59 ± 1 | -19 ± 1
CCC(=O)C(C)ONC -> CC/C(O)=C(/C)ONC | 72 ± 1 | 13 ± 1
C[C@@H]1[C@@H](O)N1C#CC#N -> CC(C=O)N=C=CC#N | 20 ± 1 | -30 ± 1
C[C@@H]1[C@@H](O)N1C#CC#N -> C=CC(O)N=C=CC#N | 28 ± 1 | -21 ± 1
C[C@@H]1[C@@H](O)N1C#CC#N -> CC(C=O)NC#CC#N | 34 ± 2 | -20 ± 1
C[C@@H]1[C@@H](O)N1C#CC#N -> C/C=[N+](/C#CC#N)[CH-]O | 56 ± 2 | 38 ± 1
CC/C(CCO)=C(\O)Cl -> CCC(=C=O)CCO.Cl | 44 ± 1 | 12 ± 1
CC/C(CCO)=C(\O)Cl -> C=O.CC/C(C)=C(\O)Cl | 93 ± 1 | 18 ± 1
C=C(/N=C(\C)OC)N(C)C -> C=C([N-]C(C)OC)[N+](=C)C | 57 ± 1 | 47 ± 1
C=C(/N=C(\C)OC)N(C)C -> COC1CCC(N(C)C)=N1 | 93 ± 1 | -13 ± 1
CN1C=C1CF -> CN=C=CCF | 29 ± 2 | -51 ± 1
CN1C=C1CF -> C=[N+]1C[C-]1CF | 53 ± 1 | -1 ± 1
CN1C=C1CF -> C[NH+]1C=C1[CH-]F | 53 ± 1 | 15 ± 1
CN1C=C1CF -> CN1[C@@H]2C[C@@]21F | 59 ± 2 | -9 ± 1
CN1C=C1CF -> CC1N=C1CF | 60 ± 2 | -41 ± 1
CC#C[C@@](C)(N)[C@H](C)C(C)=O -> C=CC(C)=O.CC=C=C(C)N | 51 ± 1 | 23 ± 1
CC#C[C@@](C)(N)[C@H](C)C(C)=O -> C=C(C#CC)C(C)C(C)=O.N | 71 ± 1 | 14 ± 1
CC#C[C@@](C)(N)[C@H](C)C(C)=O -> C#CC.CC(=O)/C(C)=C(\C)N | 73 ± 1 | 16 ± 1
CC#C[C@@](C)(N)[C@H](C)C(C)=O -> C/C=C1/N[C@@]1(C)[C@H](C)C(C)=O | 88 ± 1 | 5 ± 1
C[C@@]12CC[C@]1(C)OC2 -> CC1=COC(C)CC1 | 58 ± 2 | -28 ± 1
C[C@@]12CC[C@]1(C)OC2 -> CC1=CCC1(C)CO | 61 ± 1 | -5 ± 1
C[C@@]12CC[C@]1(C)OC2 -> C=O.CC1=C(C)CC1 | 61 ± 1 | 14 ± 1
C[C@@]12CC[C@]1(C)OC2 -> C=C1CCC1(C)CO | 63 ± 1 | -5 ± 1